Easiest reactions found, calculated (electronic energies, gas phase; reactants and products apart; closed-shell steps only; machine-learned potential)

reactant: CS/C(C)=C(\C)CF
product: C=C(C)C(C)(F)SC
barrier: 54 ± 1 kcal/mol
reaction energy: -5 ± 1 kcal/mol

reactant: CS/C(C)=C(\C)CF
product: C.C=C(CF)C(C)=S
barrier: 69 ± 1 kcal/mol
reaction energy: 12 ± 1 kcal/mol

reactant: CS/C(C)=C(\C)CF
product: CC(=S)C(C)(C)CF
barrier: 81 ± 2 kcal/mol
reaction energy: -5 ± 1 kcal/mol

reactant: C=C/C(=N\C)C(C)(O)CN
product: C=N/C(=C\C)C(C)(O)CN
barrier: 38 ± 1 kcal/mol
reaction energy: 2 ± 1 kcal/mol

reactant: C=C/C(=N\C)C(C)(O)CN
product: C/N=C1\[C@@H](C)NC[C@@]1(C)O
barrier: 56 ± 1 kcal/mol
reaction energy: -11 ± 1 kcal/mol

reactant: CC(C)C/C([O-])=C\c1ccc(C#N)cc1
product: C=C([CH-]c1ccc(C#N)cc1)OC(C)C
barrier: 92 ± 1 kcal/mol
reaction energy: 29 ± 1 kcal/mol

reactant: CN[SiH2]CF
product: CNC[SiH2]F
barrier: 49 ± 1 kcal/mol
reaction energy: -29 ± 1 kcal/mol

reactant: CN[SiH2]CF
product: C=[SiH]NC.F
barrier: 75 ± 1 kcal/mol
reaction energy: 22 ± 1 kcal/mol

reactant: CN[SiH2]CF
product: C/N=[SiH]/CF.[H][H]
barrier: 83 ± 1 kcal/mol
reaction energy: 56 ± 1 kcal/mol

reactant: CN[SiH2]CF
product: CN/[SiH]=C/F.[H][H]
barrier: 86 ± 1 kcal/mol
reaction energy: 58 ± 1 kcal/mol

reactant: [OH+]=C(CC(F)F)O[B-](F)(F)F
product: F.[OH+]=C(/C=C/F)O[B-](F)(F)F
barrier: 63 ± 1 kcal/mol
reaction energy: 19 ± 1 kcal/mol

reactant: [OH+]=C(CC(F)F)O[B-](F)(F)F
product: C=CF.[OH+]=C(F)O[B-](F)(F)F
barrier: 68 ± 1 kcal/mol
reaction energy: 31 ± 1 kcal/mol

reactant: [OH+]=C(CC(F)F)O[B-](F)(F)F
product: FB(F)F.OC(O)=CC(F)F
barrier: 76 ± 1 kcal/mol
reaction energy: 36 ± 1 kcal/mol

reactant: [OH+]=C(CC(F)F)O[B-](F)(F)F
product: FB(F)F.O.O=C=CC(F)F
barrier: 86 ± 1 kcal/mol
reaction energy: 50 ± 1 kcal/mol

reactant: [O-]/C(=C\c1ccc(Cl)cc1)Cc1cccs1
product: O/C(=C\c1ccc(Cl)cc1)[CH-]c1cccs1
barrier: 47 ± 1 kcal/mol
reaction energy: 17 ± 1 kcal/mol

reactant: [O-]/C(=C\c1ccc(Cl)cc1)Cc1cccs1
product: ClC1=CC2OC(Cc3cccs3)=C[C-]2C=C1
barrier: 47 ± 1 kcal/mol
reaction energy: 46 ± 1 kcal/mol

reactant: C#CCN(C)C.C/N=C(/Cl)C=N
product: C/N=C(/Cl)C(N)C=C=CN(C)C
barrier: 26 ± 1 kcal/mol
reaction energy: -27 ± 1 kcal/mol

reactant: C#CCN(C)C.C/N=C(/Cl)C=N
product: CN(C)CC1=CN(C)C(Cl)=CN1
barrier: 37 ± 1 kcal/mol
reaction energy: -48 ± 1 kcal/mol

reactant: C=C1C[SiH](N)C1=C=O
product: C=C(C)/C(C#[O+])=[Si-]/N
barrier: 51 ± 1 kcal/mol
reaction energy: 5 ± 1 kcal/mol

reactant: C=C1C[SiH](N)C1=C=O
product: C=C(C)C(=C=O)[SiH]=N
barrier: 63 ± 1 kcal/mol
reaction energy: 24 ± 1 kcal/mol

reactant: C=C1C[SiH](N)C1=C=O
product: C#CC[SiH](N)C#CO
barrier: 67 ± 1 kcal/mol
reaction energy: 42 ± 1 kcal/mol